Calculated reaction energies (gas phase, electronic energies; relative to separate molecules; machine-learned potential, ±0.6 kcal/mol)

reaction, reaction energy (kcal/mol)
C=CCC1CO1.CS >> CSCCCC1CO1  -23.2
C=CCC1CO1.CS >> CS[C@@H](C)C[C@@H]1CO1  -24.9
C=CCC1CO1.CS >> CS[C@@H](C)C[C@H]1CO1  -24.5